Loss of ethane, calculated (electronic energies, gas phase; products apart; closed-shell steps only; ±2 kJ/mol)

(reaction energy, barrier; kJ/mol)
C=C(NC)C(C)(O)CC | C=C(NC)C(C)=O.CC | 27 | 350
CC/C(O)=C(\F)CO | CC.O=C=C(F)CO | 131 | 399
CC[C@@]1(C[C@@H](C)F)C=NCN1 | CC.CC(F)Cc1cnc[nH]1 | -39 | 274
CCS/C(=N\N)C(C)CC | CC.CCC(C)C(=S)N=N | 119 | 270
C=C=C(OC)C(C)(O)CC | C=C=C(OC)C(C)=O.CC | 47 | 392
CCC(C)(O)CCS | CC.CC(=O)CCS | 37 | 366